Calculated reactions, lowest barriers found (gas phase, electronic energies; reactants and products apart; closed-shell steps only; ±0.6 kcal/mol)

reactant: C=CCC[Si](C)(C)Cl.[SiH4]
product: C=CCC[SiH](C)C.[SiH3]Cl
barrier: 47.2 kcal/mol
reaction energy: 6.5 kcal/mol

reactant: C=CCC[Si](C)(C)Cl.[SiH4]
product: C[Si](C)(Cl)CCCC[SiH3]
barrier: 50.2 kcal/mol
reaction energy: -30.6 kcal/mol

reactant: C=CCC[Si](C)(C)Cl.[SiH4]
product: CC([SiH3])CC[Si](C)(C)Cl
barrier: 54.4 kcal/mol
reaction energy: -29.2 kcal/mol

reactant: C=CCC[Si](C)(C)Cl.[SiH4]
product: C=CCC([SiH3])[Si](C)(C)Cl.[H][H]
barrier: 77.2 kcal/mol
reaction energy: 4.8 kcal/mol

reactant: C=CCC[Si](C)(C)Cl.[SiH4]
product: C=CCC[Si](C)(Cl)C[SiH3].[H][H]
barrier: 77.9 kcal/mol
reaction energy: 3.5 kcal/mol

reactant: C=CCC[Si](C)(C)Cl.[SiH4]
product: C=CC([SiH3])C[Si](C)(C)Cl.[H][H]
barrier: 82.4 kcal/mol
reaction energy: 6.3 kcal/mol

reactant: C[Si](C)(Cl)CCCO.[SiH4]
product: C[Si](C)(Cl)CCCO[SiH3].[H][H]
barrier: 35.3 kcal/mol
reaction energy: -17.2 kcal/mol

reactant: C[Si](C)(Cl)CCCO.[SiH4]
product: C[Si](C)(Cl)C([SiH3])CCO.[H][H]
barrier: 71.8 kcal/mol
reaction energy: 3.7 kcal/mol

reactant: C[Si](C)(Cl)CCCO.[SiH4]
product: C[SiH](C)Cl.OCCC[SiH3]
barrier: 75.2 kcal/mol
reaction energy: 3.1 kcal/mol

reactant: C[Si](C)(Cl)CCCO.[SiH4]
product: C[Si](Cl)(C[SiH3])CCCO.[H][H]
barrier: 77.0 kcal/mol
reaction energy: 3.5 kcal/mol

reactant: C[Si](C)(C)Cl.[SiH4]
product: C[SiH](C)C.[SiH3]Cl
barrier: 47.5 kcal/mol
reaction energy: 6.2 kcal/mol

reactant: C[Si](C)(C)Cl.[SiH4]
product: C[Si](C)(C)[SiH3].Cl
barrier: 60.2 kcal/mol
reaction energy: 28.8 kcal/mol

reactant: C[Si](C)(C)Cl.[SiH4]
product: C[Si](C)(Cl)C[SiH3].[H][H]
barrier: 77.3 kcal/mol
reaction energy: 3.3 kcal/mol

reactant: CN(C)C[Si](C)(C)Cl.[SiH4]
product: C.CN(C)C[Si](C)([SiH3])Cl
barrier: 74.5 kcal/mol
reaction energy: -0.1 kcal/mol

reactant: CN(C)C[Si](C)(C)Cl.[SiH4]
product: CN(C)C.C[Si](C)([SiH3])Cl
barrier: 75.7 kcal/mol
reaction energy: -1.0 kcal/mol

reactant: CN(C)C[Si](C)(C)Cl.[SiH4]
product: CN(C)C[Si](C)(Cl)C[SiH3].[H][H]
barrier: 76.4 kcal/mol
reaction energy: 2.7 kcal/mol

reactant: CN(C)C[Si](C)(C)Cl.[SiH4]
product: C.CN([SiH3])C[Si](C)(C)Cl
barrier: 79.1 kcal/mol
reaction energy: -25.3 kcal/mol

reactant: CN(C)C[Si](C)(C)Cl.[SiH4]
product: CN(C)C[SiH](C)Cl.C[SiH3]
barrier: 79.8 kcal/mol
reaction energy: 2.1 kcal/mol

reactant: CN(C)C[Si](C)(C)Cl.[SiH4]
product: CN(C)[SiH3].C[Si](C)(C)Cl
barrier: 80.4 kcal/mol
reaction energy: -27.9 kcal/mol

reactant: CC(C)(C)C[Si](C)(C)Cl.[SiH4]
product: C[SiH](C)CC(C)(C)C.[SiH3]Cl
barrier: 48.2 kcal/mol
reaction energy: 5.9 kcal/mol

reactant: CC(C)(C)C[Si](C)(C)Cl.[SiH4]
product: CC(C)(C)C([SiH3])[Si](C)(C)Cl.[H][H]
barrier: 79.5 kcal/mol
reaction energy: 6.0 kcal/mol

reactant: C[Si](C)(Cl)CN.[SiH4]
product: C[Si](C)(Cl)CN[SiH3].[H][H]
barrier: 40.1 kcal/mol
reaction energy: -6.6 kcal/mol

reactant: C[Si](C)(Cl)CN.[SiH4]
product: C[SiH](C)CN.[SiH3]Cl
barrier: 47.1 kcal/mol
reaction energy: 6.8 kcal/mol

reactant: C[Si](C)(Cl)CN.[SiH4]
product: C[Si](C)(Cl)C(N)[SiH3].[H][H]
barrier: 75.3 kcal/mol
reaction energy: 5.8 kcal/mol

reactant: C[Si](C)(Cl)CN.[SiH4]
product: C[Si](Cl)(CN)C[SiH3].[H][H]
barrier: 76.2 kcal/mol
reaction energy: 3.1 kcal/mol